Loss of hydrogen chloride, calculated reaction energy (gas phase, no zero-point energy; products apart; closed-shell steps only)

(reaction energy; eV)
CN[C@](F)(Cl)[C@@H](C)OC | C/N=C(\F)C(C)OC.Cl | 0.54 ± 0.03
CN[C@](F)(Cl)[C@@H](C)OC | CN/C(F)=C(/C)OC.Cl | 1.01 ± 0.03
C=C(O)C(S)(Cl)/C=N/C | C=C(O)C(=S)/C=N/C.Cl | 0.25 ± 0.03
CCC(CC)=C(Br)C(Cl)SC | C/C=C(CC)\C(Br)=C\SC.Cl | 0.57 ± 0.03
CC(O)(Cl)CNCO | CC(=O)CNCO.Cl | 0.54 ± 0.02
C=C(S)C(C)(Cl)C(=S)Cl | C=C1SC(=S)C1(C)Cl.Cl | 0.01 ± 0.03
CC1=C(O)C([SiH3])(Cl)OC1 | C=C(C)C(=O)C(=O)[SiH3].Cl | 0.59 ± 0.03
C=C[C@H]1C(=N)[C@@]1(S)Cl | C=CC1C(=N)C1=S.Cl | 0.96 ± 0.02
C=C(CS)C(C)CCl | C=C(C)C(=C)CS.Cl | 0.64 ± 0.02
C[C@]1(Cl)O[C@H]2NN21 | C=C1OC2NN12.Cl | 1.01 ± 0.02
O=C1PON=CC1CCl | C=C1C=NOPC1=O.Cl | 0.84 ± 0.03
CCC1(CCCl)CO1 | C=CC1(CC)CO1.Cl | 0.82 ± 0.02
[BH3-][N+]#CCCl | BN=C=C.Cl | -0.25 ± 0.02